Lowest calculated barriers found (electronic energies, gas phase; relative to separate molecules; from a machine-learned potential, ±3 kJ/mol)

{
 "reactant": "C#N.OCCC1=CCC1",
 "reactions_kj_mol": [
  {
   "product": "N=CC1CC/C1=C\\CO",
   "reaction_energy": -45,
   "barrier": 149,
   "type": "addition"
  },
  {
   "product": "N=CC1CC=C1CCO",
   "reaction_energy": -47,
   "barrier": 156,
   "type": "addition"
  },
  {
   "product": "N=CC1(CCO)C=CC1",
   "reaction_energy": -40,
   "barrier": 168,
   "type": "addition"
  },
  {
   "product": "C=NC1CC/C1=C\\CO",
   "reaction_energy": -11,
   "barrier": 187,
   "type": "addition"
  },
  {
   "product": "C=NC1CC=C1CCO",
   "reaction_energy": -8,
   "barrier": 192,
   "type": "addition"
  },
  {
   "product": "C=NC1(CCO)C=CC1",
   "reaction_energy": 3,
   "barrier": 193,
   "type": "addition"
  }
 ]
}